Calculated relative energies of isomers, kJ/mol (gas phase, electronic energies; best shapes found; from a machine-learned potential)

O=C1NOCC1S < O=C1CONC1S < OC1(C=S)CON1
0, 50 ± 2, 145 ± 2

C/C(CCl)=N/NC=S < C/C(CCl)=N/N=C/S < C=C(CCl)NNC=S < C/C(=C/Cl)N1NC1S < CC(=C/Cl)/N=[NH+]/C[S-]
0, 23 ± 2, 35 ± 2, 131 ± 2, 190 ± 9

CC(=O)O/C(C)=[NH+]\C(F)F < C=C(O)O/C(C)=[NH+]\C(F)F < CC(=N)O/C(C)=[O+]\C(F)F
0, 85 ± 3, 98 ± 3

CON1C(=O)[SiH2]NCC1C=O < CON1C(=O)[SiH2]NC/C1=C\O < CON1C(=O)[SiH2]N2C[C@H]1[C@H]2O
0, 34 ± 3, 93 ± 3

C=C([SiH3])C#C/N=C/C < C=CNC#CC(=C)[SiH3] < C=C([SiH3])C1=[C-][NH+]=CC1 < [SiH3]C1=C=C2NC2CC1
0, 18 ± 2, 63 ± 2, 161 ± 2

NP(O)C1CCCO1 < NP1OCCCC1O < C=CCC(O)P(N)O < CCCOP(=[NH2+])=C[O-] < N=POCCCCO < NPC(O)CCC=O < N/P=C(\O)CCCO < N=PC(O)CCCO
0, 7 ± 2, 40 ± 2, 57 ± 2, 69 ± 2, 113 ± 2, 117 ± 2, 149 ± 2